Calculated reaction energies (gas phase, electronic energies; products apart; closed-shell steps only; machine-learned potential, ±0.6 kcal/mol)

**C/C=C(\O)C(=O)ON**

| product | reaction energy (kcal/mol) | kind |
|---|---|---|
| C[C@H]1C(=O)[C@]1(O)ON | 47.6 |  |
| CCC(O)=C=O.N=O | 64.7 |  |